Computed barriers and reaction energies (gas phase, electronic energies; closed-shell steps only; ±3 kJ/mol)

C[C@H]1C[C@@H]2C(=N)[S:1][C@@:2]1([CH3:3])C2=O → C[C@H]1C[C@H](C(=N)[SH:1])C(=O)[C:2]1=[CH2:3] (rearrangement): broken S1–C2, C3–H4; formed S1–H4; activation energy 330 kJ/mol, ΔE +47 kJ/mol

C[C@H]1C[C@H:1]2C(=O)[C@]1(C)S[C:2]2=[NH:3] → C[C@H]1C[CH2:1]C(=O)[C@]1(C)S[C:2]#[N:3] (rearrangement): broken C1–C2, N3–H4; formed C1–H4; activation energy 389 kJ/mol, ΔE +13 kJ/mol